Isomers by computed energy, kcal/mol (electronic energies, gas phase; best shapes found; machine-learned potential)

C#CC(=S)NCC=S  0.0
C#CC(=N)SSC=C  1.3 ± 0.6
C#CC(=N)SCC=S  4.5 ± 0.6
[NH-]C1=C=CCC=[S+]S1  37.4 ± 2.1

---

CN1CONC1(C)F  0.0
CNCO/N=C(/C)F  6.9 ± 0.6
CNCO/N=C(\C)F  7.2 ± 0.6
C=C(F)N(C)CON  17.0 ± 0.6
C=C(F)NOCNC  20.5 ± 0.6

---

CC#CCCCl  0.0
CC#CC(C)Cl  0.8 ± 0.4
CC=C=C(C)Cl  1.5 ± 0.4
CC(Cl)C1=CC1  21.9 ± 0.4

---

CC(N)C(=N)/N=C\CCl  0.0
C[C@@H](N)[C@H]1NN1/C=C\Cl  38.9 ± 0.6
CC(N)/C=[NH+]/[N-]/C=C\Cl  39.9 ± 0.6